Computed reactions and their energies (gas phase, electronic energies; reactants and products apart; closed-shell steps only; from a machine-learned potential)

{
  "reactant": "O=CC1=C=CCOC1",
  "reactions_kj_mol": [
    {
      "product": "C#CC(=C)C=O.C=O",
      "reaction_energy": 22,
      "error": 1,
      "type": "retro-[4+2] cycloaddition"
    },
    {
      "product": "C=CC#CC=O.C=O",
      "reaction_energy": 30,
      "error": 1,
      "type": "retro-[4+2] cycloaddition"
    }
  ]
}
{
  "reactant": "CC(=N)[C@@](C)(N)[C@](C)(O)S",
  "reactions_kj_mol": [
    {
      "product": "CC(=N)C(C)(N)C(C)=S.O",
      "reaction_energy": 49,
      "error": 3,
      "type": "loss of water"
    },
    {
      "product": "CC(=N)C(C)(N)C(C)=O.S",
      "reaction_energy": 31,
      "error": 3,
      "type": "loss of hydrogen sulfide"
    },
    {
      "product": "C/C(N)=C(\\C)N.C=C(O)S",
      "reaction_energy": 111,
      "error": 3
    },
    {
      "product": "CC(=N)C(C)N.CC(O)=S",
      "reaction_energy": 40,
      "error": 3
    },
    {
      "product": "CC(=N)C(C)N.CC(=O)S",
      "reaction_energy": 32,
      "error": 3
    },
    {
      "product": "C.C[C@@](O)(S)[C@](C)(N)C#N",
      "reaction_energy": 19,
      "error": 3,
      "type": "loss of methane"
    }
  ]
}
{
  "reactant": "C=C/C(N)=C\\C#N",
  "reactions_kj_mol": [
    {
      "product": "N#CC1CC=C1N",
      "reaction_energy": 51,
      "error": 2,
      "type": "ring closure (ring of 4)"
    },
    {
      "product": "NC1=CCN=C=C1",
      "reaction_energy": 211,
      "error": 2,
      "type": "ring closure (ring of 6)"
    },
    {
      "product": "C=CC(=N)CC#N",
      "reaction_energy": 18,
      "error": 2,
      "type": "[1,3] hydrogen shift"
    },
    {
      "product": "C=C/C([NH3+])=[C-]\\C#N",
      "reaction_energy": 242,
      "error": 2,
      "type": "[1,3] hydrogen shift"
    },
    {
      "product": "C=C=C(N)C=C=N",
      "reaction_energy": 189,
      "error": 2,
      "type": "[1,5] hydrogen shift"
    },
    {
      "product": "C=CC(=N)C=C=N",
      "reaction_energy": 113,
      "error": 2,
      "type": "[1,5] hydrogen shift"
    },
    {
      "product": "C=CC(N)=C=C=N",
      "reaction_energy": 158,
      "error": 2
    }
  ]
}
{
  "reactant": "CC(O)P1NN1C.CP1CC=CC1",
  "reactions_kj_mol": [
    {
      "product": "C[C@@H](O)P1N(C)N1[C@@H]1CCP(C)C1",
      "reaction_energy": -86,
      "error": 4,
      "type": "addition"
    }
  ]
}